Calculated relative energies of isomers, kcal/mol (gas phase, electronic energies; best shapes found; ±0.5 kcal/mol)

S=C1C=CC=C1Cl < S=C=C=C/C=C/Cl < S=C1[C@H]2[C@@H]3[C@H]2[C@]13Cl < S=C=C(Cl)C1C=C1 < ClC#CSC1C=C1
0.0, 27.8, 59.0, 59.1, 77.4

---

CN1CC(=O)C(CO)C1=O < CN(C)C(=O)C1COC1=O < CN(C)C(=O)C(=C=O)CO < CN(C)C(=O)C1=C(O)OC1
0.0, 10.5, 22.1, 33.6